Isomers, calculated energies in kJ/mol (gas phase, no zero-point energy; best shapes found; machine-learned potential, ±2 kJ/mol)

C#C/C(C)=C(/C)Br  0
C=C=C(C)C(=C)Br  0
CC=C=C=C(C)Br  30
CC1=C(C)C1=CBr  66